Calculated reactions, lowest barriers found (gas phase, electronic energies; reactants and products apart; closed-shell steps only; ±0.7 kcal/mol)

product, barrier, reaction energy (kcal/mol)

From CC[C@H]1NC[C@H](C)N=C1C
C=C.CC1=CNCC(C)N1	63.9	+28.8  (loss of ethylene)
C=C1N[C@@H](C)CN[C@@H]1CC	66.6	+6.7  ([1,3] hydrogen shift)
C.CCC1=C(C)N=CCN1	77.4	+16.8  (loss of methane)
C/C=C/C(C)=N\C(C)CN	79.2	+14.3
C=N[C@H](CC)[C@@H](C)/N=C\C	84.9	+21.5
CC/C=C(\C)NC(C)C=N	95.5	+14.1
C=NC(CC)/C(C)=N\CC	110.0	+20.9
From CC[SiH2]OC#CS
CC[SiH2]C(S)=C=O	35.0	-15.9  ([1,3] shift of a group)
CC[SiH2][O+]=C=C[S-]	44.0	+22.7  ([1,2] hydrogen shift)
From C#C/C=C(\C)F.CC1=C(F)P1O
C[C@]12P(O)[C@@]1(F)C=C=C[C@]2(C)F	27.5	-23.2  ([4+2] cycloaddition)